Isomers by computed energy, kcal/mol (gas phase, electronic energies; best shapes found; from a machine-learned potential, ±0.6 kcal/mol)

| isomer | energy |
|---|---|
| CC1=NC(C)(C)NC1 | 0.0 |
| C/N=C(\C)N=C(C)C | 14.7 |
| C=C(CN)N=C(C)C | 19.3 |
| CC(C)=NC1(C)CN1 | 29.2 |
| C=C(C)NC1(C)CN1 | 32.4 |

| isomer | energy |
|---|---|
| C=CC1=C(C)P(C)C(C)C1 | 0.0 |
| C=C1/C(=C\C)CC(C)P1C | 4.4 |
| C/C=C1/C[C@@H](C)P2C[C@]12C | 6.6 |

| isomer | energy |
|---|---|
| NC(C=O)CCl | 0.0 |
| NC(O)/C=C/Cl | 6.5 |
| O[C@@H]1NC[C@@H]1Cl | 12.3 |
| O[C@@H]1N[C@@H]1CCl | 18.0 |

| isomer | energy |
|---|---|
| BOC(C)CBr | 0.0 |
| BOCCCBr | 2.7 |
| [BH3-][O+]1CC1CBr | 64.2 |